Isomers, calculated energies in kJ/mol (gas phase, electronic energies; best shapes found; machine-learned potential, ±3 kJ/mol)

| isomer | energy |
|---|---|
| CCC1(C)SSC(=S)C1=O | 0 |
| CC1(C)CSSC(=S)C1=O | 3 |
| CCC1CSSC(=S)C1=O | 17 |
| C/C=C(\C)SSC(=S)C=O | 79 |